Calculated reactions, lowest barriers found (gas phase, no zero-point energy; relative to the pair in contact; ±0.03 eV)

C=[O+]C.CS(=O)CC(=O)O

| product | barrier (eV) | reaction energy (eV) | kind |
|---|---|---|---|
| COCO/C(O)=C\[S+](C)O | 1.89 | -0.15 | addition |